Isomers by computed energy, kJ/mol (electronic energies, gas phase; best shapes found; machine-learned potential)

| isomer | energy |
|---|---|
| O=C1NCNO1 | 0 |
| OC1N=CNO1 | 75 ± 2 |
| O=C/[NH+]=C\N[O-] | 104 ± 2 |
| C1NOC2ON12 | 275 ± 2 |

| isomer | energy |
|---|---|
| O=[N+]([O-])C/C=C(\[O-])Cl | 0 |
| O=[N+]([O-])C/C([O-])=C/Cl | 74 ± 2 |
| [O-]C(=C\Cl)/C=[N+](/[O-])O | 118 ± 2 |

| isomer | energy |
|---|---|
| CC[Si@H](F)[C@@H](C)NC=S | 0 |
| C[C@H]1N[C@@H](S)[C@@H](C)[Si@@H]1F | 25 ± 3 |
| C=C[Si@@H](F)[C@H](C)[C@@H](N)S | 54 ± 3 |
| C[C@H]1[NH2+][C@@H]([S-])[C@@H](C)[Si@@H]1F | 100 ± 3 |

| isomer | energy |
|---|---|
| CB1C=C=CC(C)=C1 | 0 |
| C#CC(C)C#CBC | 97 ± 2 |
| C#C[C@H]1C[C@@H]1C=BC | 165 ± 2 |
| C=[C-]C(C)C#C[B+]C | 300 ± 2 |
| [CH-]=CC(C)C#C[B+]C | 370 ± 9 |